Loss of water, calculated barrier and reaction energy (gas phase, no zero-point energy; products apart; closed-shell steps only; machine-learned potential)

(barrier, reaction energy; kcal/mol)
CNC1(O)CC=NCC1 | C/N=C1\CC=NCC1.O | 49 ± 1 | 12 ± 1
C=C(C)C(O)NC | C=C(C)/C=N/C.O | 51 ± 1 | 5 ± 1
CC(N)(O)C=C=C(N)Cl | C=C(N)C=C=C(N)Cl.O | 56 ± 1 | 12 ± 1
CCNC(C)CN(C)O | C=NCC(C)NCC.O | 65 ± 1 | -19 ± 1
CC1(O)CNOC1=O | C=C1CNOC1=O.O | 75 ± 1 | 17 ± 1
CC(O)C1=CCO1 | C/C=C1/C=CO1.O | 80 ± 1 | 14 ± 1
O=C1CNCC1(O)Br | O.O=C1CNC=C1Br | 82 ± 1 | 8 ± 1
OCCCCCO | O.OC1CCCC1 | 105 ± 2 | -6 ± 1